Easiest reactions found, calculated (electronic energies, gas phase; products apart; from a machine-learned potential, ±0.6 kcal/mol)

{"reactant": "COC(C)(C)C(O)Cl", "reactions_kcal_mol": [{"product": "COC(C)(C)C=O.Cl", "barrier": 37.7, "reaction_energy": 12.1, "type": "loss of hydrogen chloride"}, {"product": "C=C(C)C(O)Cl.CO", "barrier": 72.6, "reaction_energy": 19.3, "type": "loss of methanol"}, {"product": "COC(Cl)C(C)(C)O", "barrier": 76.2, "reaction_energy": -3.8}]}

{"reactant": "C=NC(C)(C)O", "reactions_kcal_mol": [{"product": "C=N.CC(C)=O", "barrier": 45.3, "reaction_energy": 12.1, "type": "loss of acetone"}, {"product": "C=NC(=C)C.O", "barrier": 62.5, "reaction_energy": 17.4, "type": "loss of water"}, {"product": "CC(C)=NCO", "barrier": 67.8, "reaction_energy": 0.5, "type": "[1,3] shift of a group"}, {"product": "C.C=NC(C)=O", "barrier": 85.1, "reaction_energy": 6.3, "type": "loss of methane"}]}

{"reactant": "CC(C)(F)C(=S)C#CN", "reactions_kcal_mol": [{"product": "CC(C)(F)C(S)=C=C=N", "barrier": 39.0, "reaction_energy": 4.6, "type": "[1,5] hydrogen shift"}, {"product": "CC1(C)SC1=C=C=N.F", "barrier": 52.8, "reaction_energy": 22.1, "type": "loss of hydrogen fluoride"}, {"product": "C=C(C)F.NC=C=C=S", "barrier": 59.1, "reaction_energy": 17.2}, {"product": "CC(C)(F)C1=C(C=N)S1", "barrier": 72.7, "reaction_energy": 12.8}]}

{"reactant": "CC1(C)CCC(N)(Cl)C1", "reactions_kcal_mol": [{"product": "CC1(C)CCC(=N)C1.Cl", "barrier": 19.9, "reaction_energy": 15.9, "type": "loss of hydrogen chloride"}, {"product": "CC1(C)C=C(N)CC1.Cl", "barrier": 24.9, "reaction_energy": 18.1, "type": "loss of hydrogen chloride"}, {"product": "CC(C)(C)CCC(=N)Cl", "barrier": 101.9, "reaction_energy": 11.2}]}

{"reactant": "NC1NCC(=S)C1(N)N", "reactions_kcal_mol": [{"product": "N=CNCC(S)=C(N)N", "barrier": 26.2, "reaction_energy": 0.0}, {"product": "N[C@@H]1NC[C@]2(S)N[C@]12N", "barrier": 43.6, "reaction_energy": 14.2}, {"product": "NC1=[NH+]CC([S-])C1(N)N", "barrier": 49.0, "reaction_energy": 3.6, "type": "hydrogen shift"}, {"product": "N=CC(N)(N)C(=S)CN", "barrier": 69.2, "reaction_energy": 14.1}]}

{"reactant": "O=C(O)C(F)(F)C#CCO", "reactions_kcal_mol": [{"product": "O=C=O.OCC=C=C(F)F", "barrier": 48.4, "reaction_energy": -7.1, "type": "loss of carbon dioxide"}, {"product": "O=C(O)C(F)=C=C(F)CO", "barrier": 61.9, "reaction_energy": 1.3, "type": "[1,3] shift of a group"}, {"product": "C=C=C(O)C(F)(F)C(=O)O", "barrier": 69.9, "reaction_energy": -5.8, "type": "[1,3] shift of a group"}, {"product": "O=C=O.OCC#CC(F)F", "barrier": 76.8, "reaction_energy": -12.7, "type": "loss of carbon dioxide"}, {"product": "O=C(O)C(F)(F)/C=C1\\CO1", "barrier": 81.7, "reaction_energy": -1.6}, {"product": "C#CC(F)(F)C(=O)O.C=O", "barrier": 83.9, "reaction_energy": 20.6, "type": "loss of formaldehyde"}]}